Calculated reaction energies (electronic energies, gas phase; ±0.6 kcal/mol)

**O=C1C=C2CCP1C2=O**

| product | reaction energy (kcal/mol) |
|---|---|
| O=C=C1CCP2C(=O)C12 | -14.8 |
| O=C1C=C2CCP=C2O1 | -58.0 |
| C=C1C=C([O-])[P+](=C)C1=O | +6.6 |
| O=C1C2=C=C(O)P1CC2 | +25.4 |